Calculated relative energies of isomers, kJ/mol (gas phase, electronic energies; best shapes found; ±3 kJ/mol)

CC1(C)CC(O)=[N+]1CN  0
CC(=O)[N+](CN)=C(C)C  28
CC(C)(C)N(C#[O+])CN  58

N=C(C=O)CCC=O  0
N=C1CC=COC1O  1
N=C(C=O)C/C=C\O  23
N=C(/C=C\C=O)CO  43
N[C]C/C=C\OC=O  154

COC1=NCC(C)(C)C1CCl  0
CO[C@]1(CCCl)C[C@H](C)C=N1  38
C=C1CNC(CCCl)(OC)C1  81
C=C(C)C/N=C(\CCCl)OC  87

COC(=O)C/N=C(\CC(C)C)OC  0
CO[C@H]1C=N[C@](CC(C)C)(OC)O1  72
CO/C([O-])=C/[NH+]=C(\CC(C)C)OC  109